Isomers, calculated energies in kJ/mol (electronic energies, gas phase; best shapes found; machine-learned potential, ±3 kJ/mol)

| isomer | energy |
|---|---|
| C=C(CO)P1[C@@H](C)[C@@H]1P | 0 |
| C=C(CO)P/C(C)=C\P | 13 |
| C[C@@]12P[C@]1(CO)C[C@@H]2P | 22 |

| isomer | energy |
|---|---|
| CC[C@@H]1C=N[C@H](O)C1 | 0 |
| CC[C@@H]1C=N[C@@H](O)C1 | 1 |
| CCC(C=N)/C=C\O | 55 |
| CC[C@@H]1[C@@H](N)[C@H]1C=O | 67 |
| CC[C@@H]1[C@H](N)[C@@H]1C=O | 77 |

| isomer | energy |
|---|---|
| N/C(=C\S)CC(=S)/C=C\Cl | 0 |
| C=C(/C=C/Cl)S/C(S)=C/N | 8 |
| N[C@@H]1CC(=C=CCl)S[C@H]1S | 15 |
| NC1C/C(=C\[CH-]Cl)[S+]2SC12 | 34 |
| NC(C=S)CC(S)=C=CCl | 94 |

| isomer | energy |
|---|---|
| CSN(C=O)/C(C)=N\O | 0 |
| CSN(C=O)C(C)N=O | 64 |
| CSN1COON=C1C | 254 |